[1,4] hydrogen shift: 12 computed examples (electronic energies, gas phase; closed-shell steps only)

(barrier, reaction energy; kJ/mol)
C=C(Cl)/C(O)=C(\C)N>>CC(=[NH2+])/C([O-])=C(/C)Cl  165 ± 3  32 ± 2
C=C1OCNC=C1O>>CC1=C([O-])C=[NH+]CO1  187 ± 2  67 ± 2
O=NC1CN(C=S)C=N1>>O=NC1=[N+]=CN(C[S-])C1  300 ± 9  152 ± 9
O/C=C(/CS)N=S>>OCC(C[S-])=[N+]=S  163 ± 9  104 ± 9
CCC(C)/C(=N\C)ON>>CCC(C)/C(=[NH+]\C)O[NH-]  127 ± 3  113 ± 3
C=C1SCC(=O)C1=O>>C=C1[S+]=CC([O-])=C1O  371 ± 9  75 ± 9
C=C=C(N=C)OC>>C=C[C-](N=C)[O+]=C  177 ± 2  95 ± 9
CCN1C=C(C)CS1>>C/C=[N+]1/[CH-]C(C)CS1  302 ± 3  139 ± 2
N#C/C(=N/[S-])NC=[NH2+]>>N#CC(=N/S)/N=C/N  2 ± 2  -88 ± 3
O=C1CCSC(CCl)=N1>>OC1=N[C-](CCl)[S+]=CC1  337 ± 3  123 ± 3
CCc1c([O-])oc[n+]1C>>C/C=C1/C(=O)OCN1C  311 ± 3  -30 ± 3
CCCCC(=O)N=S>>CCC/C=C(\[O-])N=[SH+]  179 ± 9  124 ± 9